Isomers, calculated energies in kcal/mol (electronic energies, gas phase; best shapes found)

isomer,energy
S=NC1=CN=C=C1Br,0.0
BrC1=[C-][NH+]=C2SN=C12,26.3 ± 2.1
S=NC1=C=[NH+][C-]=C1Br,35.8 ± 2.1

isomer,energy
CONSCC/C(N)=N/N,0.0
CON1SCCC1(N)NN,0.2 ± 0.7
CONSCC/C(N)=N\N,4.6 ± 0.7
CON1SCCC1([NH3+])[N-]N,52.8 ± 0.7